Calculated relative energies of isomers, kcal/mol (electronic energies, gas phase; best shapes found)

CN[C@@]1(Cl)CO[C@H](S)C=C1C < CNC1=C(C)[C@@H](S)[C@@H](Cl)OC1 < CN/C(COCCl)=C(\C)C=S < CN=C=C(C)[C@@H](S)[C@@H](Cl)OC
0.0, 2.0 ± 0.8, 13.6 ± 0.8, 25.6 ± 0.8

---

CC(=O)OCC(=O)C(C)O < CC(=O)OCC(=O)CCO < CC(=O)OCCC(=O)CO
0.0, 2.7 ± 0.4, 3.6 ± 0.4

---

C=C1C=CC[Si](C)(CF)O1 < C[Si@@]1(CF)O[C@H]2[C@H]3C[C@@H]1[C@H]32 < C[Si@@]1(CF)[C@@H]2CCC(=O)[C@@H]21 < C[Si@@]1(CF)OC2=C[C@H]1CC2
0.0, 28.1 ± 2.1, 35.5 ± 2.1, 72.9 ± 2.1

---

CC(O)C(=O)CF < O=C(CF)CCO < O=CCC(O)CF < OC/C=C(\O)CF < OCC/C(O)=C\F < OC1(CF)CCO1
0.0, 1.4 ± 0.5, 2.4 ± 0.5, 10.7 ± 0.5, 13.4 ± 0.5, 14.1 ± 0.5